Isomers, calculated energies in kJ/mol (electronic energies, gas phase; best shapes found)

C=CC1=C(S)OC(C)(C)N1  0
CC(C)(O)NC1=CCC1=S  40 ± 3
CC1OC(C)(C)NC1=C=S  41 ± 3
CC1(C)NC(=C=S)CCO1  45 ± 3
C=C/C(C=S)=N\C(C)(C)O  64 ± 3
C=CC(=C=S)NC(C)(C)O  70 ± 3
C/C=C(/C#[S+])[N-]C(C)(C)O  221 ± 9

---

C=C1NC[Si](C)(Cl)N1  0
C=C1C[Si](N)(Cl)CN1  9 ± 2
C[Si](N)(Cl)/C=C1\CN1  112 ± 2
C#CNC[Si](C)(N)Cl  138 ± 2
N[Si]1(Cl)CC[C]NC1  141 ± 2
C[C@H]1[C]NC[Si@@]1(N)Cl  143 ± 2
C[Si]1(Cl)CN[C]CN1  158 ± 2
C[Si](N)(Cl)CN1C=C1  287 ± 2

---

O=c1[nH]s[nH]os1  0
Oc1ns[nH]os1  4 ± 2
[O-]N/[S+]=N\C(O)=S  54 ± 2

---

CC[C@]1(N)COBN[C@@H]1NC  0
C/C=C(\N)COBNCNC  75 ± 3
CCC(=N)C(NC)NBOC  75 ± 3

---

C=CC(N)(O)C(=C)OC  0
C=C(OC)[C@]1(N)O[C@H]1C  39 ± 3
C=[C-]C([NH3+])(O)C(=C)OC  267 ± 3

---

CC1(O)CON=C1O  0
CC1(O)CC(O)=[N+]1[O-]  64 ± 2
C[C@]1(O)C[C@@]1(O)N=O  137 ± 2

---

CC#C[C@H]1C[C@]1(O)CCC  0
CC#C[C@H]1O[C@@]1(C)CCC  11 ± 2
CC#C[C@H]1O[C@]1(C)CCC  13 ± 2
C=C=C=CC(C)(O)CCC  13 ± 2
CCCC1(C)C=C=C(C)O1  64 ± 2

---

C[C@H]1CNCC[C@H]1CO  0
OCC1CCCNCC1  26 ± 3
CCC1CCNCOC1  33 ± 3
C=NCCC(CC)CO  60 ± 3

---

CC[C@H]1CO[C@@H](C)[C@H]1O  0
CCOCC(C=O)CC  43 ± 2
CCOC/C(=C\O)CC  60 ± 2

---

C=C/C(=C\N=O)NC  0
CN=C=CC/C=N/O  6 ± 2
C=C/C(=C/N=O)NC  8 ± 2
CNC1=CCC1N=O  67 ± 2
CN[C@]12C=C[C@H]1NO2  110 ± 2